Addition: 15 computed examples (gas phase, no zero-point energy; relative to separate molecules; closed-shell steps only; machine-learned potential, ±0.8 kcal/mol)

barrier, reaction energy in kcal/mol
C=CNCCF.O=C1CPC1=O>>O=C1PCC1(O)C/C=N/CCF  6.4  -20.2
ClC1=C2CC2=CO1.O=C1O[SiH2]1>>O=C1O[Si@@H]1[C@H]1O[C@H](Cl)C2=C1C2  15.7  -25.9
C1=C(C2=NC2)N1.C=C1CC(=N)S1>>C[C@@]1([C@@H]2N=C2C2=NC2)CC(=N)S1  16.2  -59.6
C/C(S)=C(\O)S.N=C(Cl)OCBr>>CC(=S)[C@@](O)(S)[C@](N)(Cl)OCBr  19.1  -13.2
C/C=N\CC#N.NCC1C=C1>>C[C@@H](/N=C/C#N)[C@H]1C[C@@H]1CN  22.8  -53.4
CC1=CCO1.NCC(=S)CO>>C=C1OC[C@@H]1S[C@@H](CN)CO  23.6  -21.4
C/C=N\CC#N.NCC1C=C1>>C[C@@H](/N=C\C#N)[C@H]1C[C@@H]1CN  24.6  -52.7
C1NC[SiH2]1.C[Si]1(O)CC1=S>>C[Si]1(O)C[C-]1[SH+][SiH]1CNC1  30.2  12.2
CC(C)/C=C/Br.OC(=S)Br>>CC(C)=C[C@@H](Br)S[C@H](O)Br  30.8  -14.6
C=C1C[C@@H]2C[C@H]12.CC1=CC=CC1>>CC1=CC=C[C@H]1C[C@@H]1C[C@@H]2C[C@@H]21  33.6  -23.4
C=C(F)C(C)=O.CC(O)(Br)CO>>C/C(O)=C(\F)COC(C)(Br)CO  36.2  -0.4
C=C1CC(S)C1.CC(Br)OC=O>>C=C1CC(S[C@@H](O)O[C@@H](C)Br)C1  41.0  -3.0
C[SiH2]/C=N/P.N#CC(O)ON>>C[SiH2][C@@H](NP)NO[C@H](O)C#N  42.7  -18.2
C/C=C/CBr.CCSC(O)S>>CCS[C@@H](O)S[C@@H](CC)CBr  48.8  -22.9
C#C/C=C\OC.FCC1C[SiH2]1>>C#CC[C@@H](OC)[C@@]1(CF)C[SiH2]1  84.9  -20.4